Isomers, calculated energies in kJ/mol (gas phase, no zero-point energy; best shapes found; machine-learned potential)

| isomer | energy |
|---|---|
| C[C@@]1(F)CC[C@](Br)(N=O)C1 | 0 |
| C/C(=C/F)CC/C(Br)=N/O | 14 ± 3 |
| C/C(=C\F)CC/C(Br)=N\O | 27 ± 3 |
| C[C@@]1(CF)CC[C@]1(Br)N=O | 102 ± 3 |

---

| isomer | energy |
|---|---|
| CB(CO)C(=C=CCO)C=O | 0 |
| CB1C[OH+]C(=C/CO)/C1=C/[O-] | 91 ± 3 |
| CB(C[OH2+])/C(C#CCO)=C\[O-] | 169 ± 3 |

---

| isomer | energy |
|---|---|
| CC(C)(C=O)[C@@H]1S[C@@H]1O | 0 |
| CC(C)(C=O)/C(S)=C\O | 3 ± 3 |
| CC(C)C(O)C(S)=C=O | 15 ± 3 |
| CC1(C)[C@@H](O)[C@@]1(S)C=O | 35 ± 3 |
| C=C(C)C(O)/C(S)=C\O | 43 ± 3 |

---

| isomer | energy |
|---|---|
| OC/C=C/C1(O)CC=CC1 | 0 |
| CC1CC=C(/C=C/CO)O1 | 0 |
| C=CCCC(=O)/C=C/CO | 11 ± 2 |
| OCC=C=C1CCCCO1 | 76 ± 2 |
| C=CCCC(O)=C=CCO | 118 ± 2 |
| OC[C@@H]1C=C2CC[C@H]1CO2 | 155 ± 2 |

---

| isomer | energy |
|---|---|
| O=C1COC(=O)C1S | 0 |
| O=C=C(S)C(=O)CO | 77 ± 2 |
| O=C(CO)C1SC1=O | 99 ± 2 |
| O=CC(=S)C(=O)CO | 121 ± 2 |
| O=C1OC(CO)=C1S | 149 ± 2 |

---

| isomer | energy |
|---|---|
| CCC(C(=O)C(C)C)=C(N)N | 0 |
| CC/C(C(=N)N)=C(/O)C(C)C | 14 ± 3 |
| CCC(C=O)(C(=N)N)C(C)C | 48 ± 3 |
| CC/C(C(=N)[NH3+])=C(/[O-])C(C)C | 176 ± 3 |